Calculated reactions (electronic energies, gas phase; reactants and products apart; closed-shell steps only; machine-learned potential)

reactant: CC(/C=C\[SH:2])=[O:1].O=NC(N1OO1)=[C:4]=[C:3]=O
product: C/C(=C/C=[S:2])[O:1][C:3](=O)/[CH:4]=C(\N=O)N1OO1
bonds: broken S2–H5; formed O1–C3, H5–C4
reaction energy: -1.53 ± 0.05 eV
barrier: 0.44 ± 0.05 eV

reactant: CC(=O)/C=C\[SH:1].O=C=[C:2]=C(N=[O:3])N1OO1
product: CC(=O)/C=C\[S:1][O:3]/N=C(/N1OO1)[CH:2]=C=O
bonds: broken S1–H4; formed S1–O3, H4–C2
reaction energy: -2.11 ± 0.05 eV
barrier: 0.45 ± 0.10 eV

reactant: CC(=[O:1])[C@@H:2]1CC[C@H:3]1[CH3:4]
product: C/C([OH:1])=[CH:2]\CC[CH:3]=[CH2:4]
bonds: broken C2–C3, C4–H5; formed O1–H5
reaction energy: 0.46 ± 0.01 eV
barrier: 2.39 ± 0.01 eV

reactant: CC(=O)[C@@H:1]1[CH2:2][CH2:3][C@H:4]1C
product: CC(=O)[CH:1]=[CH2:2].C[CH:4]=[CH2:3]
bonds: broken C1–C4, C2–C3
reaction energy: 0.94 ± 0.01 eV
barrier: 2.56 ± 0.09 eV

reactant: C=C(O)C[N:2]=[CH2:1].CC(O)(Br)C[OH:3]
product: C=C(O)C[NH:2][CH2:1][O:3]CC(C)(O)Br
bonds: broken O3–H4; formed C1–O3, N2–H4
reaction energy: -0.59 ± 0.04 eV
barrier: 1.92 ± 0.04 eV

reactant: C[CH:1](Br)[C:2](=O)[Br:3]
product: C[C:1](Br)=[C:2]=O.[BrH:3]
bonds: broken C1–H4, C2–Br3; formed Br3–H4
reaction energy: 1.44 ± 0.02 eV
barrier: 1.98 ± 0.02 eV

reactant: C[CH:1]([Br:2])[C:3](Br)=[O:4]
product: C[CH:1]1[C:3](Br)([Br:2])[O:4]1
bonds: broken C1–Br2; formed C1–O4, Br2–C3
reaction energy: 1.39 ± 0.02 eV
barrier: 2.83 ± 0.02 eV

reactant: O=C(Br)[CH:2]([CH3:1])[Br:3]
product: O=C(Br)[CH2:2][CH2:1][Br:3]
bonds: broken C1–H4, C2–Br3; formed C1–Br3, C2–H4
reaction energy: -0.07 ± 0.02 eV
barrier: 3.39 ± 0.02 eV

reactant: C[CH:1](Br)C(Br)=[O:2]
product: C/[C:1](Br)=C(\Br)[OH:2]
bonds: broken C1–H3; formed O2–H3
reaction energy: 0.69 ± 0.02 eV
barrier: 3.44 ± 0.02 eV

reactant: NC1=NCC([OH:1])=[C:2]=C1Cl
product: NC1=NCC(=[O:1])[CH:2]=C1Cl
bonds: broken O1–H3; formed C2–H3
reaction energy: -2.00 ± 0.03 eV
barrier: 0.90 ± 0.03 eV

reactant: NC1=N[CH2:1][C:2](O)=C=C1Cl
product: N/C(N=[CH2:1])=C(\Cl)C#[C:2]O
bonds: broken C1–C2
reaction energy: 0.72 ± 0.03 eV
barrier: 1.65 ± 0.03 eV

reactant: OC1=C=C(Cl)C([NH2:1])=[N:2]C1
product: OC1=C=C(Cl)C(=[NH:1])[NH:2]C1
bonds: broken N1–H3; formed N2–H3
reaction energy: 0.23 ± 0.03 eV
barrier: 2.22 ± 0.03 eV

reactant: N[C:1]1=[N:2][CH2:3]C(O)=C=[C:4]1Cl
product: N[C:1]#[N:2].OC(C#[C:4]Cl)=[CH2:3]
bonds: broken C1–C4, N2–C3
reaction energy: 0.95 ± 0.03 eV
barrier: 2.29 ± 0.03 eV

reactant: NC1=N[CH2:1]C(O)=C=[C:2]1[Cl:3]
product: Nc1n[cH:1]c(O)c#[c:2]1.[ClH:3]
bonds: broken C1–H4, C2–Cl3; formed Cl3–H4
reaction energy: 0.70 ± 0.03 eV
barrier: 2.46 ± 0.03 eV

reactant: C[C:1]1([CH3:2])COC(=O)C(=[O:3])[O:4]1
product: C[C:1](COC(=O)C([OH:3])=[O:4])=[CH2:2]
bonds: broken C1–O4, C2–H5; formed O3–H5
reaction energy: 0.31 ± 0.02 eV
barrier: 2.45 ± 0.02 eV

reactant: C[C:1]1(C)[CH2:2]OC(=O)C(=[O:3])[O:4]1
product: C[C:1](C)=[CH:2]OC(=O)C([OH:3])=[O:4]
bonds: broken C1–O4, C2–H5; formed O3–H5
reaction energy: 0.20 ± 0.02 eV
barrier: 2.80 ± 0.02 eV

reactant: CC1([CH3:1])CO[C:2](=[O:3])C(=O)O1
product: C[C@@]12CO[C@@:2]([OH:3])(C(=O)O1)[CH2:1]2
bonds: broken C1–H4; formed C1–C2, O3–H4
reaction energy: 0.13 ± 0.02 eV
barrier: 3.72 ± 0.02 eV

reactant: CC1([CH3:1])C[O:2][C:3](=O)C(=O)O1
product: CC1(C[OH:2])OC(=O)[C:3](=O)[CH2:1]1
bonds: broken C1–H4, O2–C3; formed C1–C3, O2–H4
reaction energy: 0.17 ± 0.02 eV
barrier: 3.79 ± 0.02 eV

reactant: C/[CH:1]=N/[C:2]1([O:3][CH2:4][NH2:5])CN1
product: C[CH:1](/N=[C:2]1\CN1)[NH2:5].[O:3]=[CH2:4]
bonds: broken C2–O3, C4–N5; formed C1–N5
reaction energy: 1.12 ± 0.03 eV
barrier: 1.98 ± 0.03 eV

reactant: C/[CH:1]=N/[C:2]1(OCN)N[CH2:3]1
product: C[CH:1]1N=[C:2](OCN)N[CH2:3]1
bonds: broken C2–C3; formed C1–C3
reaction energy: -1.73 ± 0.03 eV
barrier: 2.11 ± 0.03 eV

reactant: C/C=N/[C:1]1(OCN)N[CH2:2]1
product: C/C=N/[C-:1]([NH+]=[CH2:2])OCN
bonds: broken C1–C2
reaction energy: 0.78 ± 0.03 eV
barrier: 2.16 ± 0.09 eV

reactant: C/[CH:1]=N/[C:2]1([O:3][CH2:4]N)CN1
product: C[CH2:1]/N=[C:2]1\CN1.N[CH:4]=[O:3]
bonds: broken C2–O3, C4–H5; formed C1–H5
reaction energy: 0.21 ± 0.03 eV
barrier: 2.32 ± 0.03 eV

reactant: C/C=N/[C:1]1([O:2][CH2:3]N)N[CH2:4]1
product: C/C=N/[C:1](N[CH2:4][CH2:3]N)=[O:2]
bonds: broken C1–C4, O2–C3; formed C3–C4
reaction energy: -1.96 ± 0.03 eV
barrier: 2.63 ± 0.03 eV

reactant: NCOC1(/[N:2]=C/[CH3:1])CN1
product: NCOC1([NH:2]C=[CH2:1])CN1
bonds: broken C1–H3; formed N2–H3
reaction energy: 0.40 ± 0.03 eV
barrier: 3.15 ± 0.03 eV

reactant: C/C=C/[C:1](C(CC)(CC)[PH2:3])=[O:2]
product: C/C=C/[C:1]1([OH:2])C(CC)(CC)[PH:3]1
bonds: broken P3–H4; formed C1–P3, O2–H4
reaction energy: 0.55 ± 0.03 eV
barrier: 2.02 ± 0.09 eV

reactant: CCC(CC)(C(=O)/[CH:2]=[CH:1]/C)[PH2:3]
product: CCC1(CC)C(=O)[CH:2]([CH2:1]C)[PH:3]1
bonds: broken P3–H4; formed C1–H4, C2–P3
reaction energy: -0.40 ± 0.03 eV
barrier: 3.00 ± 0.04 eV

reactant: C/C=[CH:1]/C(C(P)(CC)CC)=[O:2]
product: CC=[C:1]=C(C(P)(CC)CC)[OH:2]
bonds: broken C1–H3; formed O2–H3
reaction energy: 1.18 ± 0.03 eV
barrier: 3.19 ± 0.03 eV

reactant: CCC(CC)(C(=O)/[CH:2]=[CH:1]/C)[PH2:3]
product: CCC1(CC)C(=O)[CH2:2][CH:1](C)[PH:3]1
bonds: broken P3–H4; formed C1–P3, C2–H4
reaction energy: -0.88 ± 0.03 eV
barrier: 3.37 ± 0.03 eV